Computed reactions and their energies (gas phase, no zero-point energy; ±4 kJ/mol)

Start: CC(=O)CCC(=O)C(O)C(F)(F)F

| product | reaction energy (kJ/mol) |
|---|---|
| C[C@]1(O)CC=C([C@H](O)C(F)(F)F)O1 | +39 |
| CC1=CC[C@](O)([C@@H](O)C(F)(F)F)O1 | +40 |
| CC(=O)CC/C(O)=C(\O)C(F)(F)F | +41 |
| CC(=O)C/C=C(\O)C(O)C(F)(F)F | +48 |
| C/C(O)=C/CC(=O)C(O)C(F)(F)F | +52 |
| C=C(O)CCC(=O)C(O)C(F)(F)F | +58 |